Computed reactions and barriers (gas phase, electronic energies; reactants and products apart; ±0.8 kcal/mol)

N/[C:3](F)=C/[SH:4].O=C1[C:1](F)=[C:2]1F → N[C@:3](F)(C=[S:4])[C@:2]1(F)C(=O)[C@H:1]1F (addition): broken S4–H5; formed C1–H5, C2–C3; barrier 21.6 kcal/mol, ΔE -20.1 kcal/mol

FC1=[C:2](F)C1=[O:1].N/C(F)=C/[SH:3] → N/C(F)=C/[S:3][C:2]1(F)C(F)=C1[OH:1] (addition): broken S3–H4; formed O1–H4, C2–S3; barrier 26.8 kcal/mol, ΔE -13.9 kcal/mol

FC1=C(F)[C:2]1=[O:1].N/[C:3](F)=C/[SH:4] → N[C:3](F)(C=[S:4])[C:2]1([OH:1])C(F)=C1F (addition): broken S4–H5; formed O1–H5, C2–C3; barrier 31.4 kcal/mol, ΔE -6.9 kcal/mol

F/C([NH2:3])=[CH:4]\S.O=C1[C:1](F)=[C:2]1F → O=C1[C@:1](F)([C@H:4](S)C(F)=[NH:3])[C@H:2]1F (addition): broken N3–H5; formed C1–C4, C2–H5; barrier 31.9 kcal/mol, ΔE -27.3 kcal/mol

FC1=C(F)[C:2]1=[O:1].N/C(F)=C/[SH:3] → N/C(F)=C/[S:3][C:2]1([OH:1])C(F)=C1F (addition): broken S3–H4; formed O1–H4, C2–S3; barrier 36.6 kcal/mol, ΔE -5.2 kcal/mol

* * *

C[C@H:1]1[N:3]2[C:2][O:5][C@H:4]12.C[CH:6]1[CH2:7][PH:8]1 → C/[CH:1]=[CH:4]/[O:5][PH:8][C:2]#[N:3].C[CH:6]=[CH2:7] (exchange): broken C1–N3, C2–O5, N3–C4, C6–P8, C7–P8; formed C2–P8, O5–P8; barrier 39.2 kcal/mol, ΔE -88.8 kcal/mol